Loss of hydrogen bromide: 10 computed examples (gas phase, no zero-point energy; closed-shell steps only)

barrier in kcal/mol
FC(F)/C=C/Br | Br.C#CC(F)F | 79.5 ± 0.4
CP(C)/C=C/Br | Br.C#CP(C)C | 67.9 ± 0.5
O=C(O)/C=C/Br | Br.C#CC(=O)O | 81.8 ± 0.4
CC1(C)[SiH2]CCC1CBr | Br.C=C1CC[SiH2]C1(C)C | 55.4 ± 0.7
CC(C)/C=C/Br | Br.C#CC(C)C | 71.1 ± 0.5
Br/C=C/Br | Br.C#CBr | 81.0 ± 0.3
C=C/C=C/Br | Br.C#CC=C | 74.5 ± 0.4
N/C=C/Br | Br.C#CN | 75.4 ± 0.4
C[Si](C)(C)/C=C\Br | Br.C#C[Si](C)(C)C | 70.7 ± 0.6
Br/C=C/c1cccs1 | Br.C#Cc1cccs1 | 73.8 ± 0.6